Computed reactant, transition state and product (gas phase, electronic energies; ±0.4 kcal/mol)

NC(O)C#CS → N.O=CC#CS (loss of ammonia)

Start (Å)
N 1.36 0.28 -1.11
C 0.81 -0.55 -0.06
O 0.41 -1.78 -0.61
C -0.32 0.16 0.58
C -1.25 0.73 1.10
S -2.47 1.59 1.89
H 2.30 -0.02 -1.34
H 1.39 1.25 -0.83
H 1.53 -0.82 0.72
H -0.08 -1.57 -1.41
H -3.49 0.93 1.34

Saddle point (Å), 40.8 kcal/mol above the start
N 1.50 0.27 -0.82
C 0.60 -0.82 -0.16
O 0.26 -1.44 -1.30
C -0.49 -0.16 0.57
C -1.43 0.35 1.15
S -2.67 1.08 2.03
H 2.49 0.20 -0.61
H 1.17 1.23 -0.71
H 1.23 -1.38 0.54
H 1.09 -0.38 -1.71
H -3.63 0.89 1.12

Product (Å), 5.4 kcal/mol from the start
N 1.90 0.67 -0.88
C 0.16 -1.52 0.05
O -0.02 -2.03 -1.04
C -0.80 -0.63 0.66
C -1.61 0.11 1.18
S -2.65 1.15 1.99
H 2.83 1.01 -1.08
H 1.31 1.49 -0.77
H 1.06 -1.70 0.64
H 1.58 0.19 -1.71
H -3.64 1.11 1.08

Changing bonds at start, saddle and product (Å; atoms numbered as listed): N1-C2 1.45, 1.56, 2.95; O3-H10 0.96, 1.41, 2.81; N1-H10 2.37, 1.18, 1.01


C=CCC/C(C)=C(\Cl)COC → C=CCC(Cl)(COC)C(=C)C ([3,3] sigmatropic shift)

Start (Å)
C 0.34 -3.41 0.09
C 0.34 -2.86 -1.13
C -0.77 -2.01 -1.67
C -0.33 -0.57 -1.97
C 0.16 0.16 -0.74
C 1.65 0.24 -0.59
C -0.69 0.71 0.14
Cl -2.41 0.62 -0.13
C -0.35 1.44 1.40
O -0.60 2.81 1.21
C -0.41 3.53 2.41
H 1.17 -4.01 0.43
H -0.50 -3.28 0.76
H 1.20 -3.02 -1.77
H -1.60 -2.00 -0.96
H -1.14 -2.45 -2.60
H -1.16 -0.03 -2.41
H 0.48 -0.59 -2.70
H 2.07 0.76 -1.46
H 1.98 0.75 0.30
H 2.07 -0.77 -0.59
H -0.98 1.06 2.21
H 0.69 1.27 1.67
H -1.08 3.16 3.19
H -0.66 4.57 2.20
H 0.62 3.47 2.76

Saddle point (Å), 42.4 kcal/mol above the start
C -0.35 -1.94 0.38
C 0.15 -2.35 -0.85
C -0.59 -2.14 -2.01
C -0.68 -0.00 -2.23
C -0.06 0.42 -1.06
C 1.43 0.59 -1.06
C -0.67 0.20 0.18
Cl -2.43 0.26 0.23
C -0.06 0.66 1.47
O -0.17 2.06 1.57
C 0.26 2.52 2.83
H 0.27 -2.03 1.26
H -1.42 -2.01 0.55
H 1.21 -2.54 -0.94
H -1.67 -2.17 -1.94
H -0.18 -2.42 -2.97
H -1.75 0.01 -2.30
H -0.14 0.13 -3.16
H 1.78 0.81 -2.07
H 1.75 1.38 -0.40
H 1.90 -0.35 -0.74
H -0.57 0.18 2.31
H 0.99 0.36 1.50
H -0.35 2.09 3.64
H 0.16 3.60 2.84
H 1.31 2.25 3.02

Product (Å), 0.3 kcal/mol from the start
C -0.21 -1.60 0.05
C -0.42 -2.31 -1.25
C -1.32 -3.27 -1.43
C 0.03 1.04 -2.22
C 0.46 0.58 -1.05
C 1.92 0.67 -0.67
C -0.44 -0.07 -0.02
Cl -2.18 0.19 -0.39
C -0.19 0.49 1.38
O -0.29 1.89 1.35
C -0.15 2.44 2.64
H 0.82 -1.76 0.38
H -0.87 -2.01 0.81
H 0.20 -1.99 -2.08
H -1.96 -3.60 -0.62
H -1.44 -3.76 -2.38
H -1.01 1.00 -2.50
H 0.73 1.47 -2.92
H 2.50 1.04 -1.51
H 2.06 1.35 0.17
H 2.32 -0.30 -0.38
H -0.93 0.07 2.06
H 0.81 0.18 1.71
H -0.93 2.07 3.31
H -0.23 3.52 2.54
H 0.83 2.19 3.07

Bond lengths, start to saddle to product (Å; atoms in order): C3-C4 1.54, 2.15, 4.59; C1-C7 4.24, 2.17, 1.54


O=CCOc1ccccc1 → C=COC1C=CC=CC1=O ([3,3] sigmatropic shift)

Start (Å)
C -0.67 -2.48 -0.99
C 0.63 -2.29 -0.23
O -0.71 -2.98 -2.08
O 0.48 -1.40 0.86
C 0.27 -0.09 0.55
C 0.24 0.42 -0.75
C 0.01 1.79 -0.94
C -0.20 2.63 0.14
C -0.16 2.11 1.43
C 0.07 0.76 1.64
H -1.57 -2.16 -0.45
H 1.43 -1.99 -0.91
H 0.90 -3.25 0.21
H 0.40 -0.21 -1.61
H -0.02 2.18 -1.95
H -0.38 3.68 -0.02
H -0.32 2.76 2.28
H 0.10 0.34 2.63

Saddle point (Å), 57.2 kcal/mol above the start
C -0.73 -1.96 -0.37
C 0.31 -2.85 -0.24
O -0.71 -0.99 -1.21
O 1.56 -1.00 0.78
C 0.90 0.02 0.50
C 0.71 0.40 -0.89
C 0.03 1.60 -1.21
C -0.57 2.33 -0.23
C -0.50 1.90 1.14
C 0.18 0.78 1.50
H -1.55 -1.99 0.35
H 1.15 -2.81 -0.91
H 0.27 -3.63 0.51
H 1.35 -0.08 -1.61
H -0.03 1.92 -2.24
H -1.10 3.23 -0.47
H -1.01 2.49 1.90
H 0.25 0.45 2.52

Product (Å), 29.8 kcal/mol from the start
C -0.74 -2.19 -0.77
C 0.41 -2.86 -0.83
O -0.94 -0.86 -0.55
O 1.51 -0.86 1.29
C 0.76 0.03 0.91
C 0.19 0.00 -0.51
C -0.30 1.33 -1.00
C -0.46 2.37 -0.16
C -0.17 2.25 1.26
C 0.38 1.14 1.79
H -1.69 -2.68 -0.91
H 1.37 -2.42 -0.62
H 0.37 -3.92 -1.05
H 0.97 -0.39 -1.18
H -0.56 1.41 -2.04
H -0.84 3.31 -0.53
H -0.39 3.09 1.90
H 0.62 1.05 2.83

Changing bonds at start, saddle and product (Å; atoms numbered as listed): C2-O4 1.41, 2.46, 3.11; O3-C6 3.78, 2.01, 1.43